Computed reactions and their energies (gas phase, no zero-point energy; from a machine-learned potential, ±3 kJ/mol)

CSC1(N)O[CH2:1]/C1=N\C=[S:2]>>CSC1(N)O[CH:1]=C1/N=C\[SH:2]
broken C1-H3; formed S2-H3
reaction energy +22 kJ/mol

CS[C:1]1([NH2:2])/C(=N/C=S)C[O:3]1>>CS[C:1](/C(C[OH:3])=N/C=S)=[NH:2]
broken C1-O3, N2-H4; formed O3-H4
reaction energy -56 kJ/mol